Easiest reactions found, calculated (electronic energies, gas phase; products apart; closed-shell steps only; from a machine-learned potential)

**C[C@@H]1CC(=O)NC[C@@H]1N**
  C[C@@H]1CC(O)=NC[C@@H]1N   barrier 43 ± 1 kcal/mol, energy change +10 ± 1 kcal/mol  ([1,3] hydrogen shift)
  C[C@@H]1C=C(O)NC[C@@H]1N   barrier 68 ± 1 kcal/mol, energy change +23 ± 1 kcal/mol  ([1,3] hydrogen shift)
  C[C@@H]1C[C@@]2(O)NC[C@@H]1N2   barrier 71 ± 1 kcal/mol, energy change +19 ± 1 kcal/mol
  CC1C=CNC(=O)C1.N   barrier 71 ± 1 kcal/mol, energy change +11 ± 1 kcal/mol  (loss of ammonia)
  C[C@@H]1C=C([O-])[NH2+]C[C@@H]1N   barrier 80 ± 1 kcal/mol, energy change +40 ± 1 kcal/mol  (hydrogen shift)
  C[C@H](CC=O)[C@@H](N)C=N   barrier 89 ± 1 kcal/mol, energy change +32 ± 1 kcal/mol

* * *

**C=CC/C(O)=C/C(=C)C**
  C=CCC(=O)C=C(C)C   barrier 23 ± 1 kcal/mol, energy change -9 ± 1 kcal/mol  ([1,5] hydrogen shift)
  C=C(C)[C@@H]1C(=O)C[C@@H]1C   barrier 41 ± 1 kcal/mol, energy change -5 ± 1 kcal/mol
  C=C(C)C1CCCC1=O   barrier 61 ± 2 kcal/mol, energy change -25 ± 1 kcal/mol
  C=C(C)[C@@H]1C[C@H]2C[C@]21O   barrier 78 ± 2 kcal/mol, energy change +19 ± 1 kcal/mol

* * *

**O=C(O)/C=C(/O)CCl**
  OC(O)=C/C(O)=C\Cl   barrier 42 ± 1 kcal/mol, energy change +23 ± 1 kcal/mol  ([1,5] hydrogen shift)
  OC1=CC(O)(CCl)O1   barrier 49 ± 1 kcal/mol, energy change +38 ± 1 kcal/mol  (ring closure (ring of 4))
  O.O=C=C/C(O)=C/Cl   barrier 63 ± 1 kcal/mol, energy change +37 ± 1 kcal/mol  (loss of water)
  O.O=C=C/C(O)=C\Cl   barrier 65 ± 1 kcal/mol, energy change +40 ± 1 kcal/mol  (loss of water)
  OC(O)=C=C(O)CCl   barrier 73 ± 1 kcal/mol, energy change +45 ± 1 kcal/mol  ([1,3] hydrogen shift)
  O=C(O)[C@@H]1[C@@H](O)[C@H]1Cl   barrier 77 ± 1 kcal/mol, energy change +17 ± 1 kcal/mol

* * *

**COC/C=C(/O)CC1CO1**
  COC/C=C(/O)CCC=O   barrier 62 ± 2 kcal/mol, energy change -23 ± 1 kcal/mol
  COC/C=C(O)\C=C\CO   barrier 63 ± 1 kcal/mol, energy change -10 ± 1 kcal/mol
  COC/C=C(O)\C=C/CO   barrier 65 ± 1 kcal/mol, energy change -8 ± 1 kcal/mol
  C=COC.COCC=C=O   barrier 67 ± 1 kcal/mol, energy change +15 ± 1 kcal/mol
  COC/C=C(/O)CC(C)=O   barrier 68 ± 2 kcal/mol, energy change -28 ± 1 kcal/mol

* * *

**N/C(C=O)=C(\O)[SiH3]**
  NC1=CO[SiH2]C1=O.[H][H]   barrier 18 ± 1 kcal/mol, energy change -2 ± 1 kcal/mol  (loss of hydrogen)
  N/C(=C/O)C(O)=[SiH2]   barrier 41 ± 1 kcal/mol, energy change +34 ± 1 kcal/mol  ([1,5] hydrogen shift)
  N=C1[C@@H](O)[C@]1(O)[SiH3]   barrier 46 ± 1 kcal/mol, energy change +42 ± 1 kcal/mol
  NC1=C(O)[SiH2]OC1   barrier 63 ± 1 kcal/mol, energy change -30 ± 1 kcal/mol

* * *

**O/C=C(/Cl)C=S**
  O=C/C(Cl)=C\S   barrier 6 ± 1 kcal/mol, energy change 0 ± 1 kcal/mol  ([1,5] hydrogen shift)
  O=CC(Cl)=C=S.[H][H]   barrier 64 ± 1 kcal/mol, energy change +40 ± 1 kcal/mol  (loss of hydrogen)
  O=C/C(Cl)=C/S   barrier 68 ± 1 kcal/mol, energy change -2 ± 1 kcal/mol  ([1,5] hydrogen shift)
  ClC1=CSOC1   barrier 80 ± 1 kcal/mol, energy change +16 ± 1 kcal/mol

* * *

**CC/C(O)=C\OC**
  CCC(=O)COC   barrier 57 ± 1 kcal/mol, energy change -12 ± 1 kcal/mol  ([1,3] hydrogen shift)
  CC.COC=C=O   barrier 91 ± 1 kcal/mol, energy change +27 ± 1 kcal/mol  (loss of ethane)
  CC/C(=C\O)OC   barrier 115 ± 1 kcal/mol, energy change 0 ± 1 kcal/mol

* * *

**C=C(O)CNC(C)=O**
  C=C1CNC(C)(O)O1   barrier 41 ± 1 kcal/mol, energy change +13 ± 1 kcal/mol
  CC1(O)CC(=O)CN1   barrier 49 ± 1 kcal/mol, energy change +3 ± 1 kcal/mol
  CC(=O)C/N=C(/C)O   barrier 59 ± 1 kcal/mol, energy change +4 ± 1 kcal/mol
  CC(=O)CNC(C)=O   barrier 61 ± 1 kcal/mol, energy change -10 ± 1 kcal/mol  ([1,3] hydrogen shift)
  C=C1NCC(C)(O)O1   barrier 63 ± 1 kcal/mol, energy change +12 ± 1 kcal/mol
  C=C(O)COC(C)=N   barrier 65 ± 1 kcal/mol, energy change +16 ± 1 kcal/mol  ([3,3] sigmatropic shift)
  C=C(O)CNC(=C)O   barrier 68 ± 1 kcal/mol, energy change +29 ± 1 kcal/mol  ([1,3] hydrogen shift)

* * *

**NC(=O)C/C(O)=C\CF**
  C=C(N)O.O=C=CCF   barrier 44 ± 1 kcal/mol, energy change +44 ± 1 kcal/mol
  N=C(O)C/C(O)=C\CF   barrier 50 ± 1 kcal/mol, energy change +15 ± 1 kcal/mol  ([1,3] hydrogen shift)
  N[C@@]1(O)CC(=O)[C@H]1CF   barrier 51 ± 1 kcal/mol, energy change +20 ± 1 kcal/mol
  C=C(O)CCF.N=C=O   barrier 54 ± 1 kcal/mol, energy change +19 ± 1 kcal/mol  (loss of isocyanic acid)
  NC(=O)CC(=O)CCF   barrier 60 ± 1 kcal/mol, energy change -8 ± 1 kcal/mol  ([1,3] hydrogen shift)
  N/C(O)=C\C(O)=C/CF   barrier 65 ± 1 kcal/mol, energy change +20 ± 1 kcal/mol  ([1,3] hydrogen shift)

* * *

**C=C[C@@H]1O[C@H]([C@H](C)O)S1**
  C=CC=S.CC(O)C=O   barrier 39 ± 1 kcal/mol, energy change +5 ± 1 kcal/mol  (retro-[2+2] cycloaddition)

* * *

**CO[C@@H](CC=S)[C@@H]1CO1**
  CO[C@@H](/C=C/S)[C@@H]1CO1   barrier 60 ± 1 kcal/mol, energy change +2 ± 1 kcal/mol  ([1,3] hydrogen shift)
  COC(CC=O)CC=S   barrier 62 ± 2 kcal/mol, energy change -22 ± 1 kcal/mol
  COC(CC=S)C(C)=O   barrier 65 ± 2 kcal/mol, energy change -27 ± 1 kcal/mol
  CO/C(=C/CO)CC=S   barrier 68 ± 1 kcal/mol, energy change -15 ± 1 kcal/mol
  CO.S=CC/C=C1\CO1   barrier 83 ± 1 kcal/mol, energy change +25 ± 1 kcal/mol  (loss of methanol)

* * *

**CC/C(C)=C(/F)P**
  CC[C@@]1(C)P[C@@H]1F   barrier 52 ± 2 kcal/mol, energy change +1 ± 1 kcal/mol
  CCC(C)=C=P.F   barrier 59 ± 1 kcal/mol, energy change +17 ± 1 kcal/mol  (loss of hydrogen fluoride)
  C/C=C(/C)C(F)=P.[H][H]   barrier 62 ± 1 kcal/mol, energy change +34 ± 1 kcal/mol  (loss of hydrogen)
  CCC(C)C(F)=P   barrier 63 ± 1 kcal/mol, energy change 0 ± 1 kcal/mol  ([1,3] hydrogen shift)
  C.C=C(C)C(F)=P   barrier 75 ± 1 kcal/mol, energy change +17 ± 1 kcal/mol  (loss of methane)
  CC1(C(F)P)CC1   barrier 81 ± 2 kcal/mol, energy change +9 ± 1 kcal/mol